Easiest reactions found, calculated (gas phase, electronic energies; products apart; machine-learned potential, ±3 kJ/mol)

**CC1=C[C@H]1[C@@H](O)F**

| product | barrier (kJ/mol) | reaction energy (kJ/mol) |
|---|---|---|
| CC1=CC1C=O.F | 166 | 35 |
| CC1=CC1.O=CF | 171 | 49 |
| CC1C=C1.O=CF | 185 | 64 |
| CC1=C[C@@H](F)[C@@H]1O | 287 | -69 |
| CC1=CC/1=C/O.F | 290 | 118 |

**C=C(C)[C@H](CP)[C@@H](N)O**

| product | barrier (kJ/mol) | reaction energy (kJ/mol) |
|---|---|---|
| C=C(C)C(C=O)CP.N | 174 | 38 |
| C=C(C)C(C=N)CP.O | 226 | 51 |

**CCC(C)(C#N)NCN**

| product | barrier (kJ/mol) | reaction energy (kJ/mol) |
|---|---|---|
| C=NC(C)(C#N)CC.N | 212 | 48 |
| C=N.CCC(C)(N)C#N | 251 | 73 |
| CCC(C)=C=N.N=CN | 260 | 121 |
| CCC1(C)NCNC1=N | 274 | -30 |
| C=C(C#N)CC.NCN | 305 | 75 |
| C=C.CC(=C=N)NCN | 312 | 231 |
| CC[C@]1(C)[C]N[C@H](N)N1 | 321 | 125 |